Easiest reactions found, calculated (electronic energies, gas phase; products apart; from a machine-learned potential, ±0.6 kcal/mol)

product, barrier, reaction energy (kcal/mol)

From CC(F)(Br)N(N)P1=CC=1
C/C(Br)=N/N.FP1=CC=1	40.2	-10.4
C/C(F)=N\P1C=C1.NBr	41.1	13.3
C=C[P-][N+](=N)C(C)(F)Br	50.5	3.1